Computed activation energies (electronic energies, gas phase; relative to separate molecules)

# CC(=C=N)C#N.Oc1cc[nH]c1
→ CC(=C=N)C#N.O=C1C=CNC1: barrier 13.5 ± 0.8 kcal/mol

* * *

# C=C=C(O)ON.FCC#CNS
→ C=CC(=O)ON.FCC=C=NS: barrier 12.7 ± 1.0 kcal/mol
→ C/C(C(=C=NS)CF)=C(/O)ON: barrier 15.9 ± 0.8 kcal/mol  (addition)
→ NO/C(O)=C/CC(=C=NS)CF: barrier 21.6 ± 0.8 kcal/mol  (addition)

* * *

# OCOC1(O)C=CO1
→ O=C(/C=C\O)OCO: barrier 11.7 ± 0.3 kcal/mol
→ O=C/C=C(/O)OCO: barrier 12.2 ± 0.3 kcal/mol  (ring opening)
→ C=O.O.O=C1C=CO1: barrier 34.4 ± 0.3 kcal/mol
→ O=C1C=CO1.OCO: barrier 45.7 ± 0.3 kcal/mol
→ O=CO.OC1=CCO1: barrier 51.0 ± 0.3 kcal/mol  (loss of formic acid)